Easiest reactions found, calculated (gas phase, no zero-point energy; reactants and products apart; closed-shell steps only)

# C=C=C(Br)CC.COC(P)OC
  C=C(OC)C(Br)(CC)PCOC   activation energy 51.2 ± 0.8 kcal/mol, ΔE = -38.1 ± 0.8 kcal/mol

* * *

# COC(O)(O)C(N)(O)PC
  COC(O)(O)C(=O)PC.N   activation energy 36.9 ± 0.7 kcal/mol, ΔE = 10.0 ± 0.7 kcal/mol  (loss of ammonia)
  COC(=O)C(N)(O)PC.O   activation energy 40.5 ± 0.7 kcal/mol, ΔE = 0.8 ± 0.7 kcal/mol  (loss of water)
  CO.CPC(N)(O)C(=O)O   activation energy 41.5 ± 0.7 kcal/mol, ΔE = 7.2 ± 0.7 kcal/mol  (loss of methanol)
  COC(O)(O)/C(N)=P/C.O   activation energy 62.3 ± 0.7 kcal/mol, ΔE = 11.1 ± 0.7 kcal/mol  (loss of water)

* * *

# C=C(N)S.NC(=O)c1nc(=S)oo1
  NC(=O)C1=NC(SCC(N)=S)OO1   activation energy 26.0 ± 0.9 kcal/mol, ΔE = -21.1 ± 0.9 kcal/mol  (addition)

* * *

# CP(C)/C=C(\O)CC(F)(F)F
  C.C/P=C/C(=O)CC(F)(F)F   activation energy 56.0 ± 0.8 kcal/mol, ΔE = 19.5 ± 0.8 kcal/mol  (loss of methane)
  CP(C)CC(=O)CC(F)(F)F   activation energy 61.7 ± 0.8 kcal/mol, ΔE = -5.8 ± 0.8 kcal/mol  ([1,3] hydrogen shift)
  CP(C)/C=C(\O)C=C(F)F.F   activation energy 73.7 ± 0.8 kcal/mol, ΔE = 29.4 ± 0.8 kcal/mol  (loss of hydrogen fluoride)
  CC(F)(F)F.CP(C)C=C=O   activation energy 96.8 ± 0.8 kcal/mol, ΔE = 12.9 ± 0.8 kcal/mol

* * *

# CCO/C(N)=C(/C)N
  CCC(C)(N)C(N)=O   activation energy 43.3 ± 2.1 kcal/mol, ΔE = -36.4 ± 0.6 kcal/mol  ([1,3] shift of a group)
  [CH2-]/C([NH3+])=C(\N)OCC   activation energy 74.1 ± 0.6 kcal/mol, ΔE = 63.6 ± 0.6 kcal/mol  ([1,3] hydrogen shift)

* * *

# O=C1CCO[SiH2]O1
  O=CCCO[SiH]=O   activation energy 61.0 ± 0.5 kcal/mol, ΔE = 34.7 ± 0.5 kcal/mol
  O=C=CCO[SiH2]O   activation energy 68.8 ± 0.5 kcal/mol, ΔE = 26.3 ± 0.5 kcal/mol
  C=CC(=O)O[SiH2]O   activation energy 70.0 ± 0.5 kcal/mol, ΔE = 0.1 ± 0.5 kcal/mol
  OC1=CCO[SiH2]O1   activation energy 70.2 ± 0.5 kcal/mol, ΔE = 19.8 ± 0.5 kcal/mol  ([1,3] hydrogen shift)
  O=CCC(=O)O[SiH3]   activation energy 80.9 ± 0.5 kcal/mol, ΔE = 39.1 ± 0.5 kcal/mol
  C=CO[SiH2]OC=O   activation energy 93.8 ± 0.5 kcal/mol, ΔE = 17.4 ± 0.5 kcal/mol
  C1CO[SiH2]O1.[C-]#[O+]   activation energy 101.8 ± 0.6 kcal/mol, ΔE = 25.4 ± 0.5 kcal/mol  (loss of carbon monoxide)

* * *

# O=C=NC1=CC1.SNN1[C@@H]2C[C@@H]21
  O=C(N=C1CC1)N(S)N1[C@@H]2C[C@@H]21   activation energy 22.0 ± 0.8 kcal/mol, ΔE = -32.5 ± 0.8 kcal/mol  (addition)

* * *

# C=C(C)OC(CC)N=N
  CC/C=N/NCC(C)=O   activation energy 38.2 ± 0.6 kcal/mol, ΔE = -17.7 ± 0.6 kcal/mol  ([3,3] sigmatropic shift)
  CC/C=N\NCC(C)=O   activation energy 42.1 ± 0.7 kcal/mol, ΔE = -17.1 ± 0.6 kcal/mol  ([3,3] sigmatropic shift)
  C/C=C/N=N.CC(C)=O   activation energy 49.7 ± 0.6 kcal/mol, ΔE = 1.8 ± 0.6 kcal/mol  (loss of acetone)
  C=C(C)OCCC.N#N   activation energy 55.3 ± 2.1 kcal/mol, ΔE = -52.4 ± 0.6 kcal/mol  (loss of nitrogen)
  C=C.C=C(C)O/C=N/N   activation energy 58.5 ± 0.7 kcal/mol, ΔE = 24.1 ± 0.6 kcal/mol  (loss of ethylene)
  CCC1N=NC(C)(C)O1   activation energy 61.7 ± 0.6 kcal/mol, ΔE = -27.6 ± 0.6 kcal/mol
  C/C=C\N=N.C=C(C)O   activation energy 75.6 ± 0.6 kcal/mol, ΔE = 13.5 ± 0.6 kcal/mol